Calculated reactions (electronic energies, gas phase; closed-shell steps only; from a machine-learned potential)

From C=C(C)SC1(SC)CCC1

| product | barrier (kcal/mol) | kind |
|---|---|---|
| CC(C)=S.CSC1=CCC1 | 47.2 ± 0.8 |  |
| C=C(C)S.CSC1=CCC1 | 59.6 ± 0.7 |  |
| C=C(C)[S+]1CCC[C-]1SC | 64.1 ± 2.1 | [1,2] shift of a group |
| C=C(C)S/C(=C\CC)SC | 76.1 ± 2.1 |  |
| C#CC.CSC1(S)CCC1 | 88.9 ± 0.7 |  |
| CC1CCSC2(CCC2)S1 | 99.6 ± 0.7 |  |
| CS[C@]12C[C@H](C[C@@H](C)S1)C2 | 104.0 ± 0.7 |  |


From COC1(C)CCCO1

| product | barrier (kcal/mol) | kind |
|---|---|---|
| CC1=CCCO1.CO | 63.9 ± 0.3 | loss of methanol |
| C=C1CCCO1.CO | 64.4 ± 0.3 | loss of methanol |
| COCCCC(C)=O | 77.6 ± 0.3 |  |
| CO/C(C)=C/CCO | 80.7 ± 0.3 |  |
| CO/C(C)=C\CCO | 84.5 ± 0.3 |  |
| C=CCC(C)(O)OC | 85.3 ± 0.3 |  |
| COC(C)CCC=O | 88.8 ± 0.4 |  |
| COCC1CCCO1 | 102.5 ± 0.3 |  |


From C#CC/C=C(\N)CN

| product | barrier (kcal/mol) | kind |
|---|---|---|
| C#C.C=CC(=N)CN | 57.8 ± 0.6 | loss of acetylene |
| NC/C(N)=C/C1C=C1 | 67.9 ± 0.6 |  |
| C#CC/C=C(\[NH3+])[CH-]N | 81.5 ± 0.6 | [1,3] hydrogen shift |